Addition, calculated barrier (gas phase, electronic energies; relative to separate molecules; closed-shell steps only)

barrier in kJ/mol
CN.N#C/C=C/C=O | CNC(C#N)/C=C\O | 50 ± 2
BO.CC/C=C\C=O | CC/C=C\COBO | 56 ± 2
Br.CC(=O)CN | CC(O)(Br)CN | 56 ± 2
C=P.O=C/C=C/c1ccncc1 | C=PC(C=O)Cc1ccncc1 | 118 ± 4
O=C/C=C/c1ccncc1.[SiH4] | [SiH3]O/C=C\Cc1ccncc1 | 118 ± 3
Cl.O=C/C=C\c1cccs1 | O=CC/C=C1/SC=CC1Cl | 125 ± 3
C=P.CC(=O)CN | C=C(CN)OCP | 158 ± 2
CS.N#CC/C=C/C=O | CSC(CC#N)CC=O | 166 ± 3
CS(=O)/C=C/C=O.c1cc[nH]c1 | C[S+](O)[CH-]C(C=O)c1ccc[nH]1 | 166 ± 4
O=C/C=C\C(=O)O.P | O=CC(P)CC(=O)O | 170 ± 3
CBC.N#Cc1ccc(CN)cc1 | CB(C)N=C=C1C=CC(CN)=CC1 | 174 ± 4
NCC=O.c1c[nH]cn1 | N/C=C/OC1CN=CN1 | 189 ± 3
C=CC/C=C/C=O.Cl | C=CCCC(Cl)C=O | 194 ± 2
F.O=C/C=C\c1ccc(F)cc1 | O=CCC(F)c1ccc(F)cc1 | 198 ± 4
CC(=O)NCN.P | CC(O)(P)NCN | 199 ± 2
CC#C/C=C/C=O.NN | CC#CCC(C=O)NN | 210 ± 3
C=CC(=C)OC.NC[SiH3] | C/C=C(/C[SiH2]CN)OC | 213 ± 3
CS/C=C\C=O.O | CSC(O)CC=O | 221 ± 2
C=COC.CC(C)(C)/C=C/C=O | CO[C@@H](C)[C@H](C=C=O)C(C)(C)C | 229 ± 2
O=C/C=C/C(F)F.O=CO | O=C=CC(C(O)O)C(F)F | 229 ± 3
O=C/C=C\S.c1c[nH]cn1 | O=C/C=C(\S)C1N=CCN1 | 246 ± 3
C=CC=O.FB(F)F | C=C(C=[OH+])[B-](F)(F)F | 247 ± 2
NCBr.c1ccoc1 | BrCNC1C=CCO1 | 253 ± 2
CC(=O)NCN.c1c[nH]cn1 | CC(=O)N[C@@H](N)[C@@H]1N=CCN1 | 284 ± 3
C=CC=C.CCN | C=CCCCCN | 372 ± 3